Lowest calculated barriers found (electronic energies, gas phase; relative to separate molecules; products apart, ions in contact; closed-shell steps only)

Reactions of C[C@@]1(Br)[C@@H](S)[C@@]1(O)CCl
1. Br.C/C(=C\S)C(=O)CCl; activation energy 106 ± 3 kJ/mol, ΔE = -18 ± 3 kJ/mol  (loss of hydrogen bromide)
2. CC12[SH+]C1C2(O)CCl.[Br-]; activation energy 244 ± 3 kJ/mol, ΔE = 222 ± 3 kJ/mol  (loss of bromide)
3. C[C@H](Br)[C@@](O)(C=S)CCl; activation energy 247 ± 3 kJ/mol, ΔE = -47 ± 3 kJ/mol
4. CC1(Br)C(S)=C1CCl.O; activation energy 293 ± 3 kJ/mol, ΔE = 111 ± 3 kJ/mol  (loss of water)
5. Br.CC1=C(S)C1(O)CCl; activation energy 304 ± 3 kJ/mol, ΔE = 128 ± 3 kJ/mol  (loss of hydrogen bromide)

Reactions of CC(Br)C#CN.S=C=C1NP1
1. C[C@@H](Br)[C@]1([C]N)S/C1=C1/NP1; activation energy 31 ± 3 kJ/mol, ΔE = -68 ± 3 kJ/mol  ([2+1] cycloaddition)

Reactions of C[C@@H](O)[C@@H](C)/C=C/S
1. C[C@@H](O)[C@@H](C)CC=S; activation energy 250 ± 2 kJ/mol, ΔE = 5 ± 2 kJ/mol  ([1,3] hydrogen shift)
2. CC/C=C/S.CC=O; activation energy 373 ± 2 kJ/mol, ΔE = 66 ± 2 kJ/mol  (loss of acetaldehyde)
3. C.CC(C=O)/C=C/S; activation energy 391 ± 2 kJ/mol, ΔE = 53 ± 2 kJ/mol  (loss of methane)

Reactions of CC[C@@H](CO)C[C@H](C)O
1. C=CCC(CC)CO.O; activation energy 295 ± 2 kJ/mol, ΔE = 62 ± 2 kJ/mol  (loss of water)
2. C/C=C/C(CC)CO.O; activation energy 295 ± 2 kJ/mol, ΔE = 49 ± 2 kJ/mol  (loss of water)
3. CC=O.CCC(C)CO; activation energy 375 ± 2 kJ/mol, ΔE = 56 ± 2 kJ/mol  (loss of acetaldehyde)
4. C=O.CCCCC(C)O; activation energy 389 ± 2 kJ/mol, ΔE = 81 ± 2 kJ/mol  (loss of formaldehyde)

Reactions of F/C(Cl)=C/C1CC1
1. C=C/C=C\C(F)Cl; activation energy 235 ± 9 kJ/mol, ΔE = -46 ± 2 kJ/mol
2. FC1(Cl)C=CCC1; activation energy 246 ± 9 kJ/mol, ΔE = -128 ± 2 kJ/mol  ([1,3] shift of a group)
3. C=CC/C=C(/F)Cl; activation energy 252 ± 9 kJ/mol, ΔE = -26 ± 2 kJ/mol
4. ClC#CC1CC1.F; activation energy 332 ± 2 kJ/mol, ΔE = 119 ± 2 kJ/mol  (loss of hydrogen fluoride)

Reactions of C=C(Cl)[C-]1C2O[S+]12.S/C=N/C1=CS1
1. S/C=N/[C@@]12S[C@@H]1CC(Cl)=C1SO[C@@H]12; activation energy 31 ± 4 kJ/mol, ΔE = -295 ± 4 kJ/mol
2. S/C=N/[C@@]12CC(Cl)=C3SO[C@H]3[C@@H]1S2; activation energy 40 ± 4 kJ/mol, ΔE = -276 ± 4 kJ/mol
3. [S-]C=C=NC(S)C/C(Cl)=C1\C2O[S+]12; activation energy 83 ± 9 kJ/mol, ΔE = -57 ± 10 kJ/mol
4. C=C(Cl)[C@@H]1SO[C@H]1N(C=S)C1=CS1; activation energy 108 ± 4 kJ/mol, ΔE = -93 ± 4 kJ/mol

Reactions of C[C@@]1([SiH3])CC[C@@]1(C)Cl
1. C=C1CCC1(C)[SiH3].Cl; activation energy 181 ± 2 kJ/mol, ΔE = 87 ± 2 kJ/mol  (loss of hydrogen chloride)
2. CC1=CCC1(C)[SiH3].Cl; activation energy 193 ± 2 kJ/mol, ΔE = 89 ± 2 kJ/mol  (loss of hydrogen chloride)
3. C/C([SiH3])=C(/C)Cl.C=C; activation energy 282 ± 9 kJ/mol, ΔE = 91 ± 2 kJ/mol  (retro-[2+2] cycloaddition)
4. C=C([SiH3])CCC(C)Cl; activation energy 368 ± 2 kJ/mol, ΔE = -13 ± 2 kJ/mol
5. C=C([SiH3])C(C)(Cl)CC; activation energy 397 ± 2 kJ/mol, ΔE = -13 ± 2 kJ/mol

Reactions of C=C(S)/C=C/C.CC1(C)C=CS1
1. C[C@@H]1C=C(S)C[C@@H]2[C@H]1SC2(C)C; activation energy 87 ± 4 kJ/mol, ΔE = -188 ± 4 kJ/mol  ([4+2] cycloaddition)
2. C[C@@H]1C=C(S)C[C@H]2SC(C)(C)[C@@H]12; activation energy 91 ± 4 kJ/mol, ΔE = -185 ± 4 kJ/mol  ([4+2] cycloaddition)